Calculated reactions, lowest barriers found (gas phase, electronic energies; relative to separate molecules; products apart, ions in contact; closed-shell steps only)

Start: SC1=C2NCN1CC2(Cl)Br
  SC1=NCN[C@@]12C[C@]2(Cl)Br   ΔE = -69.3 ± 2.1 kcal/mol   Ea = 22.0 ± 2.6 kcal/mol
  S=C=C1NCNCC1(Cl)Br   ΔE = -70.1 ± 2.1 kcal/mol   Ea = 27.9 ± 2.1 kcal/mol
  SC1=NCN/C1=C(/Cl)CBr   ΔE = -90.6 ± 2.1 kcal/mol   Ea = 40.3 ± 2.1 kcal/mol

Start: CC/C(Cl)=C/NC
  CCC(Cl)[C]NC   ΔE = 25.4 ± 0.5 kcal/mol   Ea = 58.0 ± 0.5 kcal/mol
  CNCC1(Cl)CC1   ΔE = 14.1 ± 0.5 kcal/mol   Ea = 84.5 ± 2.1 kcal/mol

Start: NC1=NCC1=S
  C=NC(N)=C=S   ΔE = 15.3 ± 0.4 kcal/mol   Ea = 34.7 ± 0.5 kcal/mol
  N=C1N2CC12S   ΔE = 34.4 ± 0.4 kcal/mol   Ea = 49.6 ± 0.4 kcal/mol
  NC1=N[C@@H]2S[C@H]12   ΔE = 14.5 ± 0.5 kcal/mol   Ea = 61.0 ± 0.4 kcal/mol
  N=C1NCC1=S   ΔE = 2.2 ± 0.4 kcal/mol   Ea = 63.7 ± 0.4 kcal/mol
  N#CN.[C]1CS1   ΔE = 57.5 ± 0.4 kcal/mol   Ea = 80.7 ± 0.5 kcal/mol

Start: CB(C)N=C=N.Nc1[nH]ncc1O
  CB(C)NC(=N)C1(N)NN=CC1=O   ΔE = -16.8 ± 0.9 kcal/mol   Ea = 15.4 ± 0.9 kcal/mol
  CB(C)N=C=N.NC1NN=CC1=O   ΔE = 11.8 ± 0.9 kcal/mol   Ea = 34.5 ± 0.9 kcal/mol

Start: C=C(C=N)OC(C)C=O
  C=CC=O.CC(=O)C=N   ΔE = 6.2 ± 0.6 kcal/mol   Ea = 46.6 ± 0.6 kcal/mol
  C/C=C/OCC(=O)C=N   ΔE = 4.5 ± 0.6 kcal/mol   Ea = 47.0 ± 0.6 kcal/mol
  C=C1OC(C)=COC1N   ΔE = -4.5 ± 0.6 kcal/mol   Ea = 54.5 ± 0.6 kcal/mol
  CC(=O)C=N.CC=C=O   ΔE = 6.7 ± 0.6 kcal/mol   Ea = 64.2 ± 0.6 kcal/mol
  C[C@@H]1OC2=CN[C@@H]1OC2   ΔE = 43.5 ± 0.6 kcal/mol   Ea = 65.8 ± 0.6 kcal/mol
  CC1O/C(=C/N)CC1=O   ΔE = -16.3 ± 0.6 kcal/mol   Ea = 84.0 ± 0.7 kcal/mol

Start: O=C1C=C(F)[C]N1
  N=C=C(F)C=C=O   ΔE = 6.2 ± 0.5 kcal/mol   Ea = 30.3 ± 0.5 kcal/mol
  O=C1C=C(F)C=N1   ΔE = -26.9 ± 0.5 kcal/mol   Ea = 50.6 ± 0.5 kcal/mol
  OC1=CC(F)=C=N1   ΔE = 38.7 ± 2.1 kcal/mol   Ea = 62.9 ± 2.1 kcal/mol
  OC1=C=C(F)[C]N1   ΔE = 69.3 ± 2.1 kcal/mol   Ea = 89.0 ± 2.1 kcal/mol
  [C-]#[N+]C(=O)/C=C/F   ΔE = -9.9 ± 0.5 kcal/mol   Ea = 96.7 ± 0.5 kcal/mol

Start: C=CC(C)Cl.[CH2-][S+](C)C
  C/C=C/CC[S+](C)C.[Cl-]   ΔE = -38.8 ± 0.6 kcal/mol   Ea = 16.3 ± 0.6 kcal/mol

Start: C=C1[C@@H](C)N1[C@@H](OC)SN
  CO[C@H](/N=C1\C[C@H]1C)SN   ΔE = -3.0 ± 0.7 kcal/mol   Ea = 38.3 ± 2.1 kcal/mol
  C/C=C(C)/N=C(\OC)SN   ΔE = -32.2 ± 0.7 kcal/mol   Ea = 58.2 ± 2.1 kcal/mol
  CO/C(SN)=[N+]1\[C-](C)C1C   ΔE = 32.2 ± 0.7 kcal/mol   Ea = 61.1 ± 0.8 kcal/mol
  C=C/C(C)=N/C(OC)SN   ΔE = -23.7 ± 0.7 kcal/mol   Ea = 71.0 ± 0.7 kcal/mol
  C=CC(C)/N=C\SN.C=O   ΔE = -9.8 ± 0.7 kcal/mol   Ea = 73.7 ± 0.7 kcal/mol